Computed reactions and their energies (electronic energies, gas phase; products apart; closed-shell steps only; from a machine-learned potential, ±0.6 kcal/mol)

CC(C)([NH2:1])[C:2](O)=[O:3] → CC1(C)[NH:1][C:2]1(O)[OH:3] (rearrangement): broken N1–H4; formed N1–C2, O3–H4; ΔE 34 kcal/mol

C[C:1](C)([NH2:2])[C:3](=O)[OH:4] → C[C:1](C)=[NH:2].[O+]#[C-:3].[OH2:4] (fragmentation): broken C1–C3, N2–H5, C3–O4; formed O4–H5; ΔE 31 kcal/mol

C[C:1](N)(C(=O)[OH:3])[CH3:2] → C[C:1](=[NH2+])C(=O)[O-:3].[CH4:2] (loss of methane): broken C1–C2, O3–H4; formed C2–H4; ΔE 31 kcal/mol

C[C:1](C(=O)O)([CH3:2])[NH2:3] → C[C:1](C(=O)O)=[CH2:2].[NH3:3] (loss of ammonia): broken C1–N3, C2–H4; formed N3–H4; ΔE 16 kcal/mol

C[C:1](C)(N)[C:2](=O)[OH:3] → C[CH:1](C)N.O=[C:2]=[O:3] (loss of carbon dioxide): broken C1–C2, O3–H4; formed C1–H4; ΔE -3 kcal/mol

CCC[N:1]1C(CC)=C[CH2:2]1 → CCC/[N:1]=C(/C=[CH2:2])CC (ring opening): broken N1–C2; ΔE -17 kcal/mol

CC[CH2:1][N:2]1CC=[C:3]1CC → CC/[CH:1]=[N:2]/C/C=[CH:3]/CC (rearrangement): broken C1–H4, N2–C3; formed C3–H4; ΔE -14 kcal/mol

CCC[N:1]1CC=C1[CH2:2]C → CCC[NH+:1]1CC=C1[CH-:2]C ([1,3] hydrogen shift): broken C2–H3; formed N1–H3; ΔE 46 kcal/mol

CCO/C(C=[CH2:1])=N/[CH2:2]SC → CCOC(=C/[CH3:1])/N=[CH:2]/SC ([1,5] hydrogen shift): broken C2–H3; formed C1–H3; ΔE -3 kcal/mol

CCO/C(C=[CH2:1])=N/[CH2:2]SC → CCOC(=C/[CH3:1])/N=[CH:2]\SC ([1,5] hydrogen shift): broken C2–H3; formed C1–H3; ΔE 1 kcal/mol

C=C/[C:1](=N\[CH2:2][S:3][CH3:4])OCC → C=C[CH:1](N=[CH2:2])OCC.[S:3]=[CH2:4] (fragmentation): broken C2–S3, C4–H5; formed C1–H5; ΔE 41 kcal/mol

CCO/C(C=[CH2:1])=N/[CH2:2][S:3]C → CCO/C(=C\[CH2:1][S:3]C)N=[CH2:2] ([1,5] shift of a group): broken C2–S3; formed C1–S3; ΔE 9 kcal/mol

C=C/[C:1](OCC)=[N:2]\CS[CH3:3] → C=C[C:1]1(OCC)[NH:2]CS[CH2:3]1 (rearrangement): broken C3–H4; formed C1–C3, N2–H4; ΔE -3 kcal/mol

C=C/C(=N\CSC)[O:1][CH2:2][CH3:3] → C=C/C(=N\CSC)[OH:1].[CH2:2]=[CH2:3] (loss of ethylene): broken O1–C2, C3–H4; formed O1–H4; ΔE 16 kcal/mol

S=CC(CBr)C[C:2](=[NH:1])[F:3] → S=CC(CBr)C[C:2]#[N:1].[FH:3] (loss of hydrogen fluoride): broken N1–H4, C2–F3; formed F3–H4; ΔE 5 kcal/mol

F[C:2](C[CH:3](C=[S:4])CBr)=[NH:1] → F[C:2]1([NH2:1])C[C:3](CBr)=C[S:4]1 (rearrangement): broken C3–H5; formed N1–H5, C2–S4; ΔE -11 kcal/mol

N=C(F)C[CH:1](C=S)[CH2:2][Br:3] → N=C(F)C[C:1](C=S)=[CH2:2].[BrH:3] (loss of hydrogen bromide): broken C1–H4, C2–Br3; formed Br3–H4; ΔE 16 kcal/mol

N=[C:1]([F:2])[CH2:3]C(C=S)CBr → N=[C:1]=[CH:3]C(C=S)CBr.[FH:2] (loss of hydrogen fluoride): broken C1–F2, C3–H4; formed F2–H4; ΔE 31 kcal/mol

N=C(F)C[CH:1](C=[S:2])CBr → N=C(F)C/[C:1](=C\[SH:2])CBr ([1,3] hydrogen shift): broken C1–H3; formed S2–H3; ΔE -1 kcal/mol

O/C(C(F)=[NH:1])=[CH:2]/O[CH2:3][Br:4] → OC1=C(F)[NH:1][CH2:3]O[CH:2]1[Br:4] (rearrangement): broken C3–Br4; formed N1–C3, C2–Br4; ΔE -13 kcal/mol

O/C(=C/OCBr)[C:2](=[NH:1])[F:3] → O/C(=C/OCBr)[C:2]#[N:1].[FH:3] (loss of hydrogen fluoride): broken N1–H4, C2–F3; formed F3–H4; ΔE 9 kcal/mol

N=C(F)/C([OH:1])=[CH:2]\OCBr → N=C(F)C(=[O:1])[CH2:2]OCBr ([1,3] hydrogen shift): broken O1–H3; formed C2–H3; ΔE -8 kcal/mol

CC(/C(C#N)=C\[CH3:1])=[S:2] → C/C(=C(\C#N)C=[CH2:1])[SH:2] ([1,5] hydrogen shift): broken C1–H3; formed S2–H3; ΔE -2 kcal/mol

CC(/C(C#N)=[CH:2]\[CH3:1])=[S:3] → CC1=C(C#N)[CH2:2][CH2:1][S:3]1 (rearrangement): broken C1–H4; formed C1–S3, C2–H4; ΔE -20 kcal/mol

C/C=C(/C#N)C([CH3:1])=[S:2] → C/C=C(/C#N)C(=[CH2:1])[SH:2] ([1,3] hydrogen shift): broken C1–H3; formed S2–H3; ΔE 4 kcal/mol

C[C:3](/[C:2](C#N)=C\[CH3:1])=[S:4] → C[C@@H:3]1[C@@:2](C#N)(C=[CH2:1])[S:4]1 (rearrangement): broken C1–H5; formed C2–S4, C3–H5; ΔE 5 kcal/mol

C/[CH:1]=C(/C#N)C([CH3:2])=[S:3] → C[CH2:1]/C(C#N)=C1\[CH2:2][S:3]1 (rearrangement): broken C2–H4; formed C1–H4, C2–S3; ΔE 8 kcal/mol

CC(=S)/C(C#[N:2])=C\[CH3:1] → CC(=S)C(=C=[NH:2])C=[CH2:1] ([1,5] hydrogen shift): broken C1–H3; formed N2–H3; ΔE 20 kcal/mol